Calculated barriers (electronic energies, gas phase; relative to separate molecules; closed-shell steps only; machine-learned potential)

reaction, barrier (kcal/mol)
C/N=C/S.CO>>CN(C)C(O)S,78.6 ± 0.4
C1=CCC=C1.C=NC>>CN1C[C@@H]2C=C[C@H]1C2,20.1 ± 0.6
C1=CCC=C1.C=NC>>CNCC1C=CC=C1,21.0 ± 0.6
C1=CCC=C1.C=NC>>C=NCC1CC=CC1,29.4 ± 0.6
C1=CCC=C1.C=NC>>CN(C)C1C=CC=C1,41.9 ± 0.6
C1=CCC=C1.C=NC>>CN1C[C@@H]2C[C@H]3[C@@H]2[C@H]31,63.0 ± 2.1
CN(C)C/N=C/CCO>>C=CNCN(C)C.C=O,33.2 ± 0.6
CN(C)C/N=C/CCO>>C=C/C=N/CN(C)C.O,69.0 ± 0.6
CN(C)C/N=C/CCO>>CN(C)CN/C=C/CO,70.5 ± 0.6
CN(C)C/N=C/CCO>>CN1CNC(CCO)C1,93.2 ± 0.6
CN(C)C/N=C/CCO>>CNC/N=C(\C)CCO,100.0 ± 0.7
C/N=C\C(C)C.O=CO>>CNC(C(=O)O)C(C)C,53.4 ± 0.6
C/N=C\C(C)C.O=CO>>CC(C)/C=N\CC(O)O,79.4 ± 0.6
C/N=C\C(C)C.O=CO>>C/N=C\C(C)CC(O)O,82.7 ± 0.6